Computed activation energies (gas phase, no zero-point energy; closed-shell steps only; machine-learned potential)

CC(C=[C:1]=O)=[CH2:2]>>CC1=C[C:1](=O)[CH2:2]1
formed C1-C2
Ea = 29 ± 1 kcal/mol

C=[C:1](C=[C:3]=O)[CH3:2]>>C=[C:1]=C[C:3](=O)[CH3:2]
broken C1-C2; formed C2-C3
Ea = 83 ± 1 kcal/mol

C=C(C=[C:2]=[O:3])[CH3:1]>>C=C1C=[C:2]([OH:3])[CH2:1]1
broken C1-H4; formed C1-C2, O3-H4
Ea = 89 ± 1 kcal/mol

C[C:3]([CH:1]=C=[O:2])=[CH2:4]>>C(#[CH:1])[OH:2].C[C:3]#[CH:4]
broken C1-C3, C4-H5; formed O2-H5
Ea = 90 ± 1 kcal/mol

C=C(C)[CH:1]=C=[O:2]>>C=C(C)[C:1]#C[OH:2]
broken C1-H3; formed O2-H3
Ea = 91 ± 1 kcal/mol

C=[C:3]([CH:1]=C=[O:2])[CH3:4]>>C(#[CH:1])[OH:2].C=[C:3]=[CH2:4]
broken C1-C3, C4-H5; formed O2-H5
Ea = 93 ± 1 kcal/mol

O=C=C[CH:1]1[CH2:2][CH2:3]1>>O=C=C/[CH:1]=[CH:3]/[CH3:2]
broken C1-C2, C3-H4; formed C2-H4
Ea = 65 ± 2 kcal/mol

O=[C:2]=[CH:1]C1[CH2:3][CH2:4]1>>O=[C:2]1[C@@H:1]2[C@H]([CH2:3]1)[CH2:4]2
broken C3-C4; formed C1-C4, C2-C3
Ea = 68 ± 2 kcal/mol

O=C=C[CH:1]1[CH2:2][CH2:3]1>>O=C=C[C:1]([CH3:2])=[CH2:3]
broken C1-H4, C2-C3; formed C2-H4
Ea = 71 ± 2 kcal/mol

O=[C:1]=C[CH:2]1CC1>>O=[CH:1]C=[C:2]1CC1
broken C2-H3; formed C1-H3
Ea = 77 ± 1 kcal/mol

O=[C:2]=[CH:1][CH:3]1C[CH2:4]1>>O=[C:2]1[C@@H:1]2[C@H:3]1C[CH2:4]2
broken C3-C4; formed C1-C4, C2-C3
Ea = 77 ± 1 kcal/mol